Loss of acetic acid: 25 computed examples (gas phase, electronic energies; closed-shell steps only; ±0.6 kcal/mol)

(barrier; kcal/mol)
CCC(CN)OC(C)=O | CC(=O)O.CC/C=C\N | 53
CC(=O)OC(C)CF | C/C=C/F.CC(=O)O | 55
CC(=O)OC(CCO)CCF | CC(=O)O.OC/C=C\CCF | 52
CCC(CC1CC1)OC(C)=O | CC(=O)O.CC/C=C/C1CC1 | 66
CC(=O)NCC(Cl)OC(C)=O | CC(=O)N/C=C\Cl.CC(=O)O | 58
C=C(C)CC(CCl)OC(C)=O | C=C(C)C/C=C\Cl.CC(=O)O | 57
CC(=O)CC(C)OC(C)=O | C/C=C/C(C)=O.CC(=O)O | 42
COC/C(Cl)=C/C(C)(O)O | C=C(Cl)COC.CC(=O)O | 72
C#CC(C)OC(C)=O | C#CC=C.CC(=O)O | 51
C#CC(CC(F)F)OC(C)=O | C#C/C=C\C(F)F.CC(=O)O | 51
CC(=O)OC(Cl)CCN | CC(=O)O.NC/C=C\Cl | 57
COC(CC(=O)O)OC(C)=O | CC(=O)O.CO/C=C\C(=O)O | 44
CC(=O)NC(CS)OC(C)=O | CC(=O)/N=C\CS.CC(=O)O | 35
COC(C)OC(C)=O | C=COC.CC(=O)O | 43
CC(=O)OC(C)C(F)F | C=CC(F)F.CC(=O)O | 56
CC(=O)CC(CCl)OC(C)=O | CC(=O)C/C=C\Cl.CC(=O)O | 53
CC(=O)OC(C[SiH3])OC(C)=O | CC(=O)O.CC(=O)O/C=C\[SiH3] | 47
CC(=O)OC(C)CO | CC(=O)O.CCC=O | 61
CC(=O)OC(C)C#N | C=CC#N.CC(=O)O | 53
C#CCC(N)OC(C)=O | C#C/C=C\N.CC(=O)O | 34
CC(=O)OC(CCl)CCCO | CC(=O)O.OCC/C=C\CCl | 55
CC(=O)OC(CF)CCF | CC(=O)O.FC/C=C/CF | 55
CCC(C)OC(C)=O | C/C=C/C.CC(=O)O | 51
CC(=O)OC(C)P(C)C | C=CP(C)C.CC(=O)O | 50
CC(=O)OC(C)c1ccc(Cl)cc1 | C=Cc1ccc(Cl)cc1.CC(=O)O | 50